[1,2] shift of a group: 6 computed examples (electronic energies, gas phase; closed-shell steps only)

(barrier, reaction energy; kJ/mol)
NC[C@H](N)[C@@H]1CONSC1 | NCC(N)C1CS[NH+]([O-])C1 | 310 ± 3 | +53 ± 3
O=C1NC2SON12 | O=C1NC2N1S2=O | 87 ± 9 | -138 ± 2
COC(=O)C1=CC([O-])(CC#N)C=CC1=O | CO/C([O-])=C1/C(=O)C=CC(=O)C1CC#N | 31 ± 4 | -97 ± 4
O=C(Br)C#COCCl | O=C=C(Br)[C]OCCl | 118 ± 2 | +65 ± 2
CP1NCCC1(C)N | CC1=P(C)(N)NCC1 | 335 ± 3 | +63 ± 2
COCC(=N)C(=O)SC | COC[C]NC(=O)SC | 286 ± 3 | +133 ± 3